Calculated reaction path (electronic energies, gas phase; ±0.7 kcal/mol)

C=C(OOC)P(N)OC → C=O.COP(N)C(C)=O (loss of formaldehyde)

Start (Å)
C -0.9 -2.1 -1.2
C -0.6 -1.3 -0.2
O -1.6 -1.0 0.7
O -1.4 0.4 1.1
C -2.0 1.2 0.2
P 1.1 -0.9 0.0
N 1.2 -0.7 1.7
O 1.0 0.7 -0.6
C 2.2 1.4 -0.7
H -0.2 -2.6 -1.9
H -2.0 -2.4 -1.4
H -1.9 2.2 0.6
H -3.1 1.0 0.1
H -1.5 1.1 -0.8
H 0.4 -0.3 2.2
H 1.9 -1.2 2.2
H 2.0 2.2 -1.3
H 3.0 0.8 -1.1
H 2.6 1.7 0.3

Saddle point (Å), 13 kcal/mol above the start
C -1.0 -1.5 -1.4
C -0.5 -1.4 -0.1
O -1.3 -1.5 0.9
O -1.7 0.4 1.3
C -2.1 0.9 0.1
P 1.3 -1.0 0.2
N 1.2 -0.6 1.8
O 1.2 0.5 -0.6
C 2.3 1.2 -0.7
H -0.4 -1.4 -2.2
H -2.1 -1.7 -1.5
H -1.7 1.9 0.0
H -3.2 1.0 0.0
H -1.7 0.4 -0.7
H 0.3 -0.3 2.2
H 1.8 -1.0 2.4
H 2.1 2.1 -1.3
H 3.2 0.7 -1.1
H 2.6 1.6 0.3

Product (Å), -62 kcal/mol from the start
C -0.8 -1.6 -1.8
C -0.5 -1.5 -0.3
O -1.2 -1.8 0.6
O -1.7 0.8 2.5
C -2.1 1.3 1.4
P 1.2 -0.8 0.1
N 0.9 -0.4 1.7
O 0.9 0.6 -0.7
C 2.0 1.5 -0.9
H 0.0 -2.1 -2.3
H -1.7 -2.2 -1.9
H -1.4 1.3 0.5
H -3.0 1.7 1.2
H -0.9 -0.6 -2.2
H 0.0 -0.2 2.1
H 1.7 -0.6 2.4
H 1.7 2.2 -1.6
H 2.9 1.0 -1.2
H 2.2 2.0 0.1

Bond lengths, start to saddle to product (Å; atoms in order): O3-O4 1.46, 1.91, 3.30; C5-H14 1.09, 1.13, 4.23; C1-H14 3.35, 2.06, 1.09


C=C(O)COC(=O)COC → C=C1COC(O)(COC)O1

Start (Å)
C 0.1 1.1 3.5
C 0.1 1.4 2.2
O 1.1 2.2 1.7
C -1.0 1.1 1.3
O -0.6 0.1 0.3
C 0.1 0.5 -0.8
O 0.5 1.6 -0.9
C 0.4 -0.6 -1.8
O -0.3 -1.8 -1.5
C 0.0 -2.8 -2.4
H 0.8 1.4 4.2
H -0.8 0.5 3.9
H 1.0 2.3 0.7
H -1.8 0.6 1.8
H -1.3 2.0 0.7
H 1.5 -0.8 -1.7
H 0.1 -0.2 -2.8
H -0.2 -2.5 -3.4
H 1.1 -3.0 -2.4
H -0.5 -3.7 -2.2

Saddle point (Å), 45 kcal/mol above the start
C -0.1 1.0 3.3
C -0.1 1.1 1.9
O 0.9 1.2 1.1
C -1.4 1.0 1.2
O -1.1 0.2 0.1
C -0.2 0.6 -0.7
O 0.1 1.8 -1.0
C 0.5 -0.4 -1.6
O -0.0 -1.7 -1.3
C 0.7 -2.7 -2.1
H 0.9 1.2 3.8
H -1.0 0.9 3.8
H 0.5 2.1 -0.1
H -2.2 0.5 1.8
H -1.7 2.0 0.8
H 1.5 -0.3 -1.4
H 0.3 -0.1 -2.6
H 0.6 -2.5 -3.2
H 1.8 -2.7 -1.9
H 0.3 -3.6 -1.8

Product (Å), 8 kcal/mol from the start
C -0.4 0.7 3.1
C -0.6 0.8 1.8
O 0.5 0.6 0.9
C -1.8 0.9 0.9
O -1.4 0.5 -0.4
C -0.0 0.7 -0.4
O 0.2 2.0 -0.9
C 0.7 -0.3 -1.3
O 0.5 -1.6 -0.9
C 1.1 -2.5 -1.7
H 0.6 0.6 3.5
H -1.3 0.8 3.7
H 1.0 2.3 -0.5
H -2.6 0.3 1.2
H -2.1 2.0 0.9
H 1.7 -0.0 -1.4
H 0.2 -0.2 -2.3
H 0.7 -2.5 -2.7
H 2.2 -2.3 -1.8
H 0.9 -3.5 -1.2

Changing bonds at start, saddle and product (Å; atoms numbered as listed): O3-H13 0.97, 1.53, 2.29; O3-C6 3.17, 2.18, 1.41; O7-H13 1.88, 1.04, 0.96


CC1=C[C@]2(N(C)O)O[C@@H]2C1 → C=C(C)/C=C(\C=O)N(C)O

Start (Å)
C 1.2 -1.8 -2.2
C 0.4 -1.1 -1.0
C 0.6 0.1 -0.6
C -0.3 0.3 0.7
N -0.8 1.6 1.1
C 0.3 2.4 1.6
O -1.3 2.2 -0.1
O 0.1 -0.6 1.7
C -1.0 -1.0 0.9
C -0.6 -1.9 -0.2
H 1.8 -1.0 -2.6
H 1.7 -2.6 -1.8
H 0.5 -2.1 -2.9
H 1.2 0.9 -1.0
H 1.1 2.6 0.8
H -0.1 3.3 2.0
H 0.8 1.9 2.4
H -2.2 2.2 0.1
H -2.0 -1.0 1.3
H -0.2 -2.8 0.2
H -1.5 -2.2 -0.9

Saddle point (Å), 46 kcal/mol above the start
C 0.7 -1.7 -2.4
C 0.4 -1.2 -1.0
C 0.6 0.1 -0.5
C -0.3 0.3 0.5
N -0.5 1.6 1.2
C 0.7 2.3 1.5
O -1.2 2.4 0.2
O -1.0 -1.0 2.2
C -1.1 -0.9 0.9
C -0.3 -2.0 -0.0
H 1.1 -0.9 -3.0
H 1.4 -2.5 -2.4
H -0.2 -2.0 -2.9
H 1.2 0.9 -1.0
H 1.3 2.5 0.6
H 0.5 3.2 2.0
H 1.3 1.6 2.2
H -2.1 2.5 0.6
H -2.1 -0.8 0.4
H 0.4 -2.3 0.8
H -0.9 -2.8 -0.4

Product (Å), -5 kcal/mol from the start
C 0.8 -1.6 -2.3
C 0.5 -1.4 -0.8
C 0.4 -0.1 -0.3
C -0.5 0.4 0.6
N -0.4 1.6 1.3
C 0.7 2.5 0.9
O -1.6 2.4 1.2
O -2.4 -0.1 1.8
C -1.7 -0.4 0.9
C 0.4 -2.5 -0.1
H 1.7 -1.0 -2.6
H 0.9 -2.6 -2.6
H 0.0 -1.1 -2.9
H 1.2 0.6 -0.7
H 0.7 2.8 -0.2
H 0.7 3.3 1.5
H 1.7 2.0 1.0
H -2.1 1.9 1.8
H -1.9 -1.2 0.2
H 0.2 -2.4 1.0
H 0.4 -3.5 -0.5

Bond lengths, start to saddle to product (Å; atoms in order): C4-O8 1.43, 2.26, 2.38; C9-C10 1.51, 1.68, 3.11